[R]CN=C=S with imidazole (addition): calculated barriers against R (gas phase, electronic energies; relative to separate molecules; lowest routes found; from a machine-learned potential, ±4 kJ/mol)

R = carboxy: O=C(O)CN=C=S.c1c[nH]cn1 → O=C(O)CNC(=S)C1C=NC=N1

| R | barrier (kJ/mol) | reaction energy (kJ/mol) |
|---|---|---|
| dimethylphosphino | 195 | -2 |
| oxiranyl | 184 | -16 |
| H | 184 | -12 |
| carboxy | 186 | -23 |
| methyl | 179 | -10 |